Calculated start, saddle point and product (electronic energies, gas phase; ±0.5 kcal/mol)

C=C[O-].CC(=C=O)CCO → C=CO/C([O-])=C(\C)CCO (addition)

Start (Å)
C 1.423 -0.153 0.510
C 0.432 -0.898 1.365
C 2.126 -0.782 -0.398
O 2.780 -1.339 -1.197
C 1.531 1.350 0.610
C 0.196 2.057 0.361
O -0.287 1.837 -0.927
H 0.612 -0.670 2.420
H 0.514 -1.973 1.224
H -0.585 -0.601 1.099
H 2.257 1.722 -0.115
H 1.893 1.621 1.610
H 0.358 3.132 0.516
H -0.536 1.726 1.105
H -1.019 1.153 -0.830
C -1.441 -1.672 -1.656
C -2.314 -0.989 -0.860
O -2.183 0.183 -0.332
H -0.494 -1.240 -1.955
H -1.711 -2.653 -2.021
H -3.255 -1.521 -0.626

Saddle point (Å), 13 kcal/mol above the start
C 0.763 0.260 0.857
C -0.269 -0.241 1.821
C 1.150 -0.386 -0.240
O 1.792 -0.739 -1.152
C 1.168 1.712 0.917
C -0.029 2.599 0.573
O -0.602 2.259 -0.671
H 0.057 -0.030 2.845
H -0.425 -1.306 1.694
H -1.241 0.236 1.673
H 1.976 1.914 0.212
H 1.525 1.977 1.920
H 0.277 3.644 0.501
H -0.775 2.526 1.373
H -0.672 1.292 -0.701
C -0.355 -2.760 -2.529
C -1.072 -2.387 -1.428
O -0.888 -1.394 -0.626
H 0.514 -2.206 -2.859
H -0.661 -3.640 -3.078
H -1.937 -3.039 -1.197

Product (Å), -8 kcal/mol from the start
C 0.318 0.166 0.729
C -0.809 -0.046 1.697
C 0.892 -0.824 -0.036
O 1.856 -0.807 -0.816
C 0.968 1.519 0.729
C 0.036 2.596 0.173
O -0.486 2.210 -1.087
H -0.481 0.107 2.737
H -1.212 -1.052 1.622
H -1.635 0.657 1.534
H 1.868 1.474 0.116
H 1.262 1.824 1.747
H 0.567 3.540 0.034
H -0.788 2.777 0.876
H -0.485 1.239 -1.046
C -0.303 -2.277 -2.197
C -0.239 -2.733 -0.940
O 0.238 -2.127 0.156
H 0.120 -1.328 -2.484
H -0.757 -2.911 -2.946
H -0.631 -3.715 -0.695

Bond lengths, start to saddle to product (Å; atoms in order): C3–O18 4.42, 2.31, 1.47